Loss of hydrogen sulfide: 12 computed examples (electronic energies, gas phase; reactants and products apart; closed-shell steps only; from a machine-learned potential)

barrier, reaction energy in kJ/mol
- C/C(CF)=C1\CC=CC1S → CC(CF)=C1C=CC=C1.S: 201 ± 3, 51 ± 3
- CC(S)=C=C(O)CS → CC#CC(=O)CS.S: 175 ± 2, 46 ± 2
- CCN(SC(Cl)=C=O)C(C)S → C=CN(CC)SC(Cl)=C=O.S: 213 ± 3, 84 ± 3
- C#CC1CC=N1.FCC1(S)NS1 → C#CC1CC=N1.FCC1=NS1.S: 173 ± 4, 116 ± 4
- C[C@@]1(S)C=NN[C@H]1O → Cc1cn[nH]c1O.S: 231 ± 9, -22 ± 2
- C/C(CF)=C1\CC=CC1S → C/C(=C\F)C1=CC=CC1.S: 186 ± 3, 49 ± 3
- CC(C)(NO)NCS → C=NC(C)(C)NO.S: 179 ± 2, 71 ± 2
- CCC(C)(S)[SiH2]CS → C=C(CC)[SiH2]CS.S: 273 ± 2, 86 ± 2
- C/C(=C(\O)S)C(C)(O)O → CC(=C=O)C(C)(O)O.S: 204 ± 3, 48 ± 3
- CC(CC[SiH3])N(C)S → CC1CC[SiH2]N1C.S: 228 ± 2, -102 ± 2
- CC(O)(S)C#COBr → CC(=O)C#COBr.S: 181 ± 2, 25 ± 2
- C=C1SCNC1S → C=C1C=NCS1.S: 157 ± 2, 35 ± 2